Lowest calculated barriers found (gas phase, no zero-point energy; relative to separate molecules; products apart, ions in contact; closed-shell steps only; from a machine-learned potential)

{
  "reactant": "C/C(CC(=O)O)=N/[OH2+]",
  "reactions_ev": [
    {
      "product": "C[N+]#CCC(=O)O.O",
      "barrier": 0.69,
      "reaction_energy": -1.86,
      "error": 0.02,
      "type": "loss of water"
    },
    {
      "product": "C/C(CC(=O)O)=[NH+]/O",
      "barrier": 1.57,
      "reaction_energy": -1.14,
      "error": 0.03,
      "type": "[1,2] hydrogen shift"
    }
  ]
}


{
  "reactant": "C1=CSON=C1.Nc1ccc[nH]1",
  "reactions_ev": [
    {
      "product": "N=C1NC=C[C@@H]1[C@H]1C=CSON1",
      "barrier": 0.98,
      "reaction_energy": -0.28,
      "error": 0.04,
      "type": "addition"
    },
    {
      "product": "N=C1NC=C[C@@H]1[C@H]1CC=NOS1",
      "barrier": 1.14,
      "reaction_energy": -0.6,
      "error": 0.04,
      "type": "addition"
    },
    {
      "product": "NC1=C[C@H]2[C@@H](N1)N1C=C[C@H]2SO1",
      "barrier": 1.77,
      "reaction_energy": -0.18,
      "error": 0.04,
      "type": "[4+2] cycloaddition"
    },
    {
      "product": "C1=CC(Nc2ccc[nH]2)NOS1",
      "barrier": 1.8,
      "reaction_energy": -0.43,
      "error": 0.04,
      "type": "addition"
    },
    {
      "product": "NC1(C2=CC=NOS2)C=CCN1",
      "barrier": 1.87,
      "reaction_energy": -0.12,
      "error": 0.04,
      "type": "addition"
    }
  ]
}


{
  "reactant": "C=CC(F)[Se]C",
  "reactions_ev": [
    {
      "product": "C[Se]C/C=C\\F",
      "barrier": 1.92,
      "reaction_energy": -0.06,
      "error": 0.02,
      "type": "[1,3] shift of a group"
    },
    {
      "product": "C[Se]/C=C\\CF",
      "barrier": 2.76,
      "reaction_energy": 0.05,
      "error": 0.02,
      "type": "[1,3] shift of a group"
    },
    {
      "product": "C=C=C[Se]C.F",
      "barrier": 2.91,
      "reaction_energy": 1.04,
      "error": 0.02,
      "type": "loss of hydrogen fluoride"
    },
    {
      "product": "C/C=C(/F)[Se]C",
      "barrier": 3.5,
      "reaction_energy": -0.04,
      "error": 0.02,
      "type": "[1,3] hydrogen shift"
    }
  ]
}


{
  "reactant": "OB(O)C/C(=N/[OH2+])B(O)O",
  "reactions_ev": [
    {
      "product": "O/[NH+]=C(/CB(O)O)B(O)O",
      "barrier": 1.11,
      "reaction_energy": -1.1,
      "error": 0.03
    }
  ]
}


{
  "reactant": "C=CC(CC)[Se]C",
  "reactions_ev": [
    {
      "product": "C/C=C/[Se]C.C=C",
      "barrier": 2.68,
      "reaction_energy": 1.19,
      "error": 0.02,
      "type": "loss of ethylene"
    },
    {
      "product": "CC[C@@H]1C[C@H]1[Se]C",
      "barrier": 2.87,
      "reaction_energy": 0.3,
      "error": 0.09
    },
    {
      "product": "CC/C=C/CC[SeH]",
      "barrier": 3.15,
      "reaction_energy": 0.02,
      "error": 0.02
    },
    {
      "product": "CCC1CCC[Se]1",
      "barrier": 3.89,
      "reaction_energy": -0.87,
      "error": 0.02
    }
  ]
}


{
  "reactant": "C=C=C(/C=N/C)C(C)ON",
  "reactions_ev": [
    {
      "product": "C=N[C@@H]1C(C)=C1[C@H](C)ON",
      "barrier": 2.73,
      "reaction_energy": 0.65,
      "error": 0.03
    }
  ]
}


{
  "reactant": "C/C=C/S[SiH3].C/N=C(/N)Cl",
  "reactions_ev": [
    {
      "product": "CC(CS[SiH3])N(C)C(=N)Cl",
      "barrier": 1.25,
      "reaction_energy": -0.74,
      "error": 0.03,
      "type": "addition"
    },
    {
      "product": "C=N[C@@](N)(Cl)[C@H](C)CS[SiH3]",
      "barrier": 1.75,
      "reaction_energy": -0.58,
      "error": 0.03,
      "type": "addition"
    },
    {
      "product": "CCC(S[SiH3])N(C)C(=N)Cl",
      "barrier": 1.8,
      "reaction_energy": -0.79,
      "error": 0.03,
      "type": "addition"
    }
  ]
}


{
  "reactant": "OCOC(=S)OC(=S)Br",
  "reactions_ev": [
    {
      "product": "C=O.O=C(S)OC(=S)Br",
      "barrier": 0.83,
      "reaction_energy": 0.39,
      "error": 0.03,
      "type": "loss of formaldehyde"
    },
    {
      "product": "O=C(OCO)SC(=S)Br",
      "barrier": 0.93,
      "reaction_energy": -0.72,
      "error": 0.03,
      "type": "[1,3] shift of a group"
    },
    {
      "product": "O=C(Br)SC(=S)OCO",
      "barrier": 1.13,
      "reaction_energy": -0.68,
      "error": 0.03,
      "type": "[1,3] shift of a group"
    },
    {
      "product": "O=C=S.O=C=S.OCBr",
      "barrier": 1.28,
      "reaction_energy": -1.86,
      "error": 0.03
    },
    {
      "product": "O=C(OC(=S)Br)SCO",
      "barrier": 1.72,
      "reaction_energy": -0.56,
      "error": 0.03,
      "type": "[1,3] shift of a group"
    },
    {
      "product": "O=C=S.OCOC(=S)Br",
      "barrier": 1.99,
      "reaction_energy": -0.97,
      "error": 0.03
    }
  ]
}


{
  "reactant": "C=CCC(C)P.CC(N=O)NN",
  "reactions_ev": [
    {
      "product": "C[C@@H](P)C[C@H](C)NN[C@@H](C)N=O",
      "barrier": 2.32,
      "reaction_energy": -1.01,
      "error": 0.04,
      "type": "addition"
    },
    {
      "product": "C[C@@H](P)C[C@H](C)N(N)[C@@H](C)N=O",
      "barrier": 2.43,
      "reaction_energy": -0.87,
      "error": 0.04,
      "type": "addition"
    },
    {
      "product": "C[C@H](N=O)N(N)CCC[C@@H](C)P",
      "barrier": 2.58,
      "reaction_energy": -0.8,
      "error": 0.04,
      "type": "addition"
    }
  ]
}


{
  "reactant": "O[Si]12CCC=C1CC2=S",
  "reactions_ev": [
    {
      "product": "O[Si@@]12CC=C[C@@]13C[C@]32S",
      "barrier": 1.14,
      "reaction_energy": 0.46,
      "error": 0.03
    },
    {
      "product": "O=[Si]1CCC=C1CC=S",
      "barrier": 1.89,
      "reaction_energy": -0.36,
      "error": 0.03
    },
    {
      "product": "CC/C=C1/CC(=S)[Si]1=O",
      "barrier": 2.53,
      "reaction_energy": 0.55,
      "error": 0.03
    }
  ]
}


{
  "reactant": "CC1(/C(=C/Cl)CN)CC1",
  "reactions_ev": [
    {
      "product": "CC1=C(CN)C(Cl)CC1",
      "barrier": 2.29,
      "reaction_energy": -1.22,
      "error": 0.09,
      "type": "[1,3] shift of a group"
    },
    {
      "product": "C=C/C(C)=C(/CN)CCl",
      "barrier": 2.67,
      "reaction_energy": -0.35,
      "error": 0.09
    },
    {
      "product": "CC1(C2(CCl)CN2)CC1",
      "barrier": 3.29,
      "reaction_energy": 0.33,
      "error": 0.03
    }
  ]
}


{
  "reactant": "CC1=CC(C#N)=CC1",
  "reactions_ev": [
    {
      "product": "CC1=CCC(C#N)=C1",
      "barrier": 1.26,
      "reaction_energy": -0.06,
      "error": 0.02,
      "type": "[1,5] hydrogen shift"
    },
    {
      "product": "CC1C=CC(C#N)=C1",
      "barrier": 1.27,
      "reaction_energy": 0.13,
      "error": 0.02,
      "type": "[1,5] hydrogen shift"
    },
    {
      "product": "C=C1C=C(C#N)CC1",
      "barrier": 3.42,
      "reaction_energy": 0.09,
      "error": 0.03,
      "type": "[1,5] hydrogen shift"
    }
  ]
}